Loss of methylamine: 6 computed examples (gas phase, no zero-point energy; products apart; closed-shell steps only; ±0.6 kcal/mol)

reaction energy, barrier in kcal/mol
CC[C@@H](C)C(=C=O)[C@@H](O)NC | CCC(C)C(=C=O)C=O.CN | +6.6 | 38.2
CNC(C)POC | C=CPOC.CN | +20.2 | 66.8
CNC(S)(NC)NO | CN.CN/C(S)=N/O | +2.1 | 57.3
CN[C@@](O)(CO)[C@@H](C)F | CC(F)C(=O)CO.CN | +11.3 | 41.8
CC#C[C@@H](NC)[C@H](C)CC | CC#C/C=C(/C)CC.CN | +12.7 | 72.5
C=CCCONC | C=CCC=O.CN | -25.7 | 73.1